Easiest reactions found, calculated (gas phase, no zero-point energy; products apart; closed-shell steps only; machine-learned potential)

**C=C(C)C(C)N[SiH3]**
→ C[C@@H]1C[SiH2]N[C@H]1C: barrier 2.47 ± 0.02 eV, ΔE = -1.05 ± 0.02 eV
→ CC1N[SiH2]C1(C)C: barrier 2.53 ± 0.02 eV, ΔE = -0.25 ± 0.02 eV
→ CC1N([SiH3])C1(C)C: barrier 3.16 ± 0.02 eV, ΔE = 0.37 ± 0.02 eV
→ C=C(C)C(C)=N.[SiH4]: barrier 3.47 ± 0.02 eV, ΔE = 1.35 ± 0.02 eV
→ C=CC(=C)C.N[SiH3]: barrier 3.48 ± 0.02 eV, ΔE = 0.61 ± 0.02 eV
→ C/C=N/[SiH3].C=CC: barrier 4.29 ± 0.02 eV, ΔE = 0.97 ± 0.02 eV  (loss of propene)
→ C/C=N\[SiH3].C=CC: barrier 4.30 ± 0.02 eV, ΔE = 1.10 ± 0.02 eV  (loss of propene)
**O=C=C(C(=O)Cl)C(O)(Br)NS**
→ Br.O=C=C(C(=O)Cl)C(=O)NS: barrier 0.54 ± 0.03 eV, ΔE = -0.10 ± 0.03 eV  (loss of hydrogen bromide)
→ O=C(Br)NS.O=C=C=C(O)Cl: barrier 1.50 ± 0.03 eV, ΔE = 1.47 ± 0.03 eV
→ NS.O=C=C(C(=O)Cl)C(=O)Br: barrier 1.90 ± 0.03 eV, ΔE = 0.46 ± 0.03 eV
→ O=C(Cl)[C@@H]1C(=O)SN[C@]1(O)Br: barrier 2.02 ± 0.03 eV, ΔE = -0.66 ± 0.03 eV
→ O=C=C1[C@@](O)(Br)NS[C@@]1(O)Cl: barrier 2.08 ± 0.03 eV, ΔE = 0.56 ± 0.03 eV
→ O/C(Br)=N/S.O=C=C=C(O)Cl: barrier 2.10 ± 0.03 eV, ΔE = 1.94 ± 0.03 eV
→ Br.O=C=C(C(=O)Cl)/C(O)=N\S: barrier 2.93 ± 0.03 eV, ΔE = 0.55 ± 0.03 eV  (loss of hydrogen bromide)
**C/C=C/[C@@H](C=O)[C@H](C)N**
→ C/C=C/C=C/O.CC=N: barrier 1.50 ± 0.03 eV, ΔE = 0.96 ± 0.03 eV
→ C/C=C/C(=C/O)C(C)N: barrier 2.00 ± 0.03 eV, ΔE = -0.11 ± 0.03 eV
→ CC/C=C\C=O.CC=N: barrier 2.07 ± 0.03 eV, ΔE = 0.77 ± 0.03 eV
→ C/C=C/C=C/O.C=CN: barrier 2.13 ± 0.03 eV, ΔE = 1.09 ± 0.03 eV
→ C=C[C@H]1[C@@H](O)[C@H]1[C@H](C)N: barrier 2.40 ± 0.03 eV, ΔE = 0.80 ± 0.03 eV
→ C/C=C/C=C(/C)N.C=O: barrier 2.46 ± 0.03 eV, ΔE = 0.85 ± 0.03 eV  (loss of formaldehyde)
→ C[C@H](N)C1=C[C@H](C)OC1: barrier 2.73 ± 0.03 eV, ΔE = -0.05 ± 0.03 eV
→ CC[C@@H]1N[C@@H](C)[C@@H]1C=O: barrier 3.37 ± 0.03 eV, ΔE = 0.29 ± 0.03 eV
→ C.C/C=C/C(C=N)C=O: barrier 4.01 ± 0.09 eV, ΔE = 0.75 ± 0.03 eV  (loss of methane)